[1,5] shift of a group: 12 computed examples (electronic energies, gas phase; closed-shell steps only; from a machine-learned potential, ±0.6 kcal/mol)

(barrier; kcal/mol)
- C/C=C/c1cc(=S)so1 → C/C=C/C(=O)C=C1SS1: 12.8
- C=C/C(C)=C(/C)OPC → CPC/C=C(/C)C(C)=O: 37.7
- CCP(C)C1(Cl)C=NC1=C=O → CCP(C)C1=CN=C1C(=O)Cl: 45.5
- C/[O+]=C(/C=C/O)OC(C)=O → C/[O+]=C(/C)OC(=O)/C=C/O: 48.8
- NN1C=C(O)C(=C=S)S1 → NC(=S)c1sncc1O: 49.5
- CCO/C=C(/CO)C(=O)C#N → CCO/C(C#N)=C(\C=O)CO: 57.5
- CCP(C)C1(Cl)C=NC1=C=O → CCP(C)C(=O)C1=NC=C1Cl: 59.1
- O=[N+]([O-])/C=C\OCBr → O=C/C=[N+](/[O-])OCBr: 60.4
- C=NC1=CC1(O)CSCC → CCSCC1=CC/1=N/CO: 61.1
- C=C1CCC(C(C)Cl)=N1 → C/C=C1\CCC(CCl)=N1: 62.8
- FC#CC#CC1C=N1 → FC1=C=C=C=CN=C1: 65.8
- CO/C=C\S(C)(=O)=O → COS(C)(=O)=CC=O: 69.4